Ring closure (ring of 4), calculated barrier (electronic energies, gas phase; closed-shell steps only; from a machine-learned potential)

barrier in kcal/mol
C/C(O)=C(/C)C(F)=S>>CC1=C(F)SC1(C)O  28.7 ± 0.6
O=CC=C1CCC1>>C1=CC2(CCC2)O1  50.8 ± 0.3
C=N/C(N)=C\CF>>NC1=NCC1CF  35.7 ± 0.5
CCC(C)/C(Cl)=C/C=N>>CC[C@H](C)[C@@]1(Cl)C=CN1  63.4 ± 0.6
C=C(SC)C(Cl)=C=O>>CSC1=C(Cl)C(=O)C1  18.7 ± 0.6
C/C=C1/CSCC1=O>>CC1OC2=C1CSC2  63.3 ± 0.6
C=N/N=C\CO>>OCC1CN=N1  47.0 ± 0.4
C/C=N/C(N)=C\N>>C[C@H]1N=C(N)[C@H]1N  41.5 ± 0.5
O=CC/C=C/C=S>>O=CCC1C=CS1  31.4 ± 0.5
C/N=C/C(C)=C\Cl>>CC1=CN(C)C1Cl  53.8 ± 0.5
NC1C=CN=C=C1F>>N[C@H]1C(F)=C2N=C[C@H]21  51.4 ± 0.7
CC[C@]1(C)C=C(C)N=C2C[C@@H]21>>CC[C@]1(C)[C@@H]2C(C)=N[C@]23C[C@H]13  94.4 ± 0.9